Computed reactions and their energies (gas phase, no zero-point energy; products apart, ions in contact; closed-shell steps only; machine-learned potential, ±0.6 kcal/mol)

From C=C1N=NC1(C)OC(C)(C)F
- C=C=N/N=C(\C)OC(C)(C)F: ΔE -6 kcal/mol
- C[C@]1(F)C[C@@]2(C)N=N[C@@]2(C)O1: ΔE -26 kcal/mol
- CC1=NN2CC12OC(C)(C)F: ΔE 11 kcal/mol

From N=C1C[C@H]2O[C@@]12SF
- N=C([C]SF)CC=O: ΔE -16 kcal/mol
- C=COC(=C=N)SF: ΔE -1 kcal/mol
- N=C1C=CC1(O)SF: ΔE -16 kcal/mol
- C[C@H]1O[C@]1(C#N)SF: ΔE -23 kcal/mol

From N#C/C=C(\[O-])O
- N#CCC(=O)[O-]: ΔE -8 kcal/mol
- N#CC#C[O-].O: ΔE 17 kcal/mol
- O=C(O)C1[C-]=N1: ΔE 52 kcal/mol
- N#C/C([O-])=C/O: ΔE 24 kcal/mol
- N=C=C=C([O-])O: ΔE 39 kcal/mol

From C[C@H]1SC=NN=C1[C@@H](F)Cl
- C/C=C(\N=N\C=S)C(F)Cl: ΔE 25 kcal/mol
- C[C@H]1S[C@H](Cl)N=N/C1=C/F: ΔE 19 kcal/mol
- CC1SC=NN/C1=C(/F)Cl: ΔE 5 kcal/mol
- F[C@@H](Cl)[C@]12C[C@H]1SCN=N2: ΔE 24 kcal/mol
- CC1SCN=N/C1=C(\F)Cl: ΔE 21 kcal/mol
- C[C@H]1N=NC([C@@H](F)Cl)=CS1: ΔE 7 kcal/mol

From CC(C)=C(Cl)[BH2-]/[S+]=C/COCS
- BSC(COCS)C(Cl)=C(C)C: ΔE -25 kcal/mol

From C=C(OC)C(Br)OC
- CO[C@H]1C[C@@]1(Br)OC: ΔE 14 kcal/mol
- C=O.CO/C(C)=C\Br: ΔE 15 kcal/mol
- C=C(C=O)OC.CBr: ΔE 4 kcal/mol
- CCC(Br)(C=O)OC: ΔE -19 kcal/mol

From CS/N=C(/CCl)OCF
- C=S.N=C(CCl)OCF: ΔE 17 kcal/mol
- CSN=C=CCl.OCF: ΔE 39 kcal/mol
- CS/N=C/CCl.O=CF: ΔE 4 kcal/mol

From CNC(N)=C(O)O
- C[NH2+]/C(N)=C(\[O-])O: ΔE 8 kcal/mol
- CNC(N)=C=O.O: ΔE 24 kcal/mol
- C[NH2+]C([NH-])=C(O)O: ΔE 45 kcal/mol
- C.N=C(N)C(=O)O: ΔE -25 kcal/mol